Isomers, calculated energies in kcal/mol (gas phase, no zero-point energy; best shapes found; from a machine-learned potential)

CO[C@@H](C(=O)F)[C@@H](O)CN  0.0
CO[C@@H]1[C@@H](O)CO[C@]1(N)F  3.1 ± 0.7
CO[C@@H](C(=N)F)[C@@H](O)CO  12.9 ± 0.7
CO[C-]1[C@@H](O)CO[C@]1([NH3+])F  68.8 ± 0.7

---

N=N/C(N)=C\CN  0.0
NCC1NN=C1N  1.6 ± 0.5
N=C1NNC1CN  5.5 ± 0.5
N=C=NNCCN  6.4 ± 0.5

---

C=C(OCC)C(=O)O  0.0
C=COCCC(=O)O  0.3 ± 0.3
C=C1OCCC1(O)O  7.3 ± 0.3
C[C@@]12OCC[C@]1(O)O2  14.3 ± 0.3

---

CON[C@@H]1CC(=O)[C@@H](O)C1  0.0
CON[C@@H]1C=C(O)[C@@H](O)C1  9.9 ± 0.7
CON1[C@H]2C[C@H](O)[C@]1(O)C2  16.9 ± 0.7

---

C=C1C(CN)=C1C(=O)Cl  0.0
O/C(Cl)=C/C1=C=CNC1  8.5 ± 0.7
C#CC(=C=C(O)Cl)CN  13.7 ± 0.7
NCC(=C=CCl)C#CO  19.3 ± 0.7

---

C=C1S[Si]1(F)C(C)=N  0.0
CC1=[Si](F)CC(=S)N1  12.3 ± 0.6
CC(=N)/[Si](F)=C\C=S  28.8 ± 0.6
CC(=N)[Si]1(F)CC1=S  35.1 ± 0.6